Loss of formic acid, calculated (electronic energies, gas phase; products apart; closed-shell steps only)

(reaction energy, barrier; kJ/mol)
- OC(O)OCONS → O=CO.OCONS: 3 ± 2, 175 ± 2
- C[C@@H]1[C@@H](C(O)O)OC1(C)C → CC1COC1(C)C.O=CO: 29 ± 2, 344 ± 2
- C=CNC(O)O → C=CN.O=CO: 6 ± 2, 169 ± 2
- C=CNC(O)O → CC=N.O=CO: -7 ± 2, 135 ± 2
- Nc1ccc(C(Br)CC(=O)O)cc1 → C=C(Br)c1ccc(N)cc1.O=CO: 121 ± 4, 449 ± 9